Easiest reactions found, calculated (gas phase, no zero-point energy; reactants and products apart; closed-shell steps only)

{
  "reactant": "C[SiH2]C1CCOC1",
  "reactions_kj_mol": [
    {
      "product": "C=CCCO[SiH2]C",
      "barrier": 238,
      "reaction_energy": -67,
      "error": 2
    },
    {
      "product": "C=C(CCO)[SiH2]C",
      "barrier": 317,
      "reaction_energy": 29,
      "error": 2
    },
    {
      "product": "C[SiH2]C(C)CC=O",
      "barrier": 349,
      "reaction_energy": -13,
      "error": 9
    },
    {
      "product": "C=CC(CO)[SiH2]C",
      "barrier": 354,
      "reaction_energy": 37,
      "error": 2
    },
    {
      "product": "C[SiH2]OCC1CC1",
      "barrier": 356,
      "reaction_energy": -42,
      "error": 3
    },
    {
      "product": "CCC(C=O)[SiH2]C",
      "barrier": 364,
      "reaction_energy": -27,
      "error": 9
    }
  ]
}

* * *

{
  "reactant": "CC1=C[C@@H]2C[C@]2(O)N1C",
  "reactions_kj_mol": [
    {
      "product": "C[C-]1C=CCC(O)=[N+]1C",
      "barrier": 72,
      "reaction_energy": 70,
      "error": 3,
      "type": "ring opening"
    },
    {
      "product": "CC1=CC(C)C(=O)N1C",
      "barrier": 190,
      "reaction_energy": -159,
      "error": 3
    },
    {
      "product": "CC1=CC2CC2([O-])[NH+]1C",
      "barrier": 191,
      "reaction_energy": 128,
      "error": 3,
      "type": "[1,3] hydrogen shift"
    },
    {
      "product": "C=C(O)/C=C\\C(C)=N\\C",
      "barrier": 199,
      "reaction_energy": -15,
      "error": 3
    },
    {
      "product": "CC1=NC(C)(O)CC=C1",
      "barrier": 247,
      "reaction_energy": -100,
      "error": 3
    }
  ]
}

* * *

{
  "reactant": "CC[C@@]1(F)C[C@@]1(F)C#N",
  "reactions_kj_mol": [
    {
      "product": "C/C=C(/F)CC(F)=C=N",
      "barrier": 226,
      "reaction_energy": 78,
      "error": 3
    },
    {
      "product": "CCC1=CC1(F)C#N.F",
      "barrier": 303,
      "reaction_energy": 97,
      "error": 3,
      "type": "loss of hydrogen fluoride"
    },
    {
      "product": "C/C=C1/CC1(F)C#N.F",
      "barrier": 311,
      "reaction_energy": 86,
      "error": 3,
      "type": "loss of hydrogen fluoride"
    },
    {
      "product": "CCC1(F)C=C1C#N.F",
      "barrier": 326,
      "reaction_energy": 100,
      "error": 3,
      "type": "loss of hydrogen fluoride"
    },
    {
      "product": "CCC1(C#N)CC1(F)F",
      "barrier": 492,
      "reaction_energy": -34,
      "error": 3
    }
  ]
}

* * *

{
  "reactant": "CCOC(C=O)N(CC)CCl",
  "reactions_kj_mol": [
    {
      "product": "CC/N=C/Cl.CCOCC=O",
      "barrier": 294,
      "reaction_energy": 71,
      "error": 9
    },
    {
      "product": "CC=O.CCN(CCl)C1CO1",
      "barrier": 297,
      "reaction_energy": 96,
      "error": 3,
      "type": "loss of acetaldehyde"
    },
    {
      "product": "CC.CCN(CCl)C(=O)C=O",
      "barrier": 343,
      "reaction_energy": -48,
      "error": 3,
      "type": "loss of ethane"
    },
    {
      "product": "CCN(CCl)[C@@H]1OCC[C@H]1O",
      "barrier": 346,
      "reaction_energy": -44,
      "error": 3
    }
  ]
}

* * *

{
  "reactant": "FC1=NCNC1.S=CC1BC1",
  "reactions_kj_mol": [
    {
      "product": "F[BH-]1CC(C=S)C2=[N+]1CNC2",
      "barrier": 84,
      "reaction_energy": -424,
      "error": 4
    },
    {
      "product": "FC1(/[S+]=C/C2=[BH-]C2)CNCN1",
      "barrier": 93,
      "reaction_energy": -41,
      "error": 3,
      "type": "addition"
    },
    {
      "product": "F[C@@]1(SC[C@@H]2BC2)CNC=N1",
      "barrier": 112,
      "reaction_energy": -108,
      "error": 3,
      "type": "addition"
    },
    {
      "product": "F[BH-]1CC1C(S)C1=NC=[NH+]C1",
      "barrier": 127,
      "reaction_energy": -168,
      "error": 3
    },
    {
      "product": "FC1=CNCN1[C@@H](S)[C@@H]1BC1",
      "barrier": 136,
      "reaction_energy": 1,
      "error": 3,
      "type": "addition"
    }
  ]
}

* * *

{
  "reactant": "CCN(CC)OC(N)=S",
  "reactions_kj_mol": [
    {
      "product": "C/C=N/CC.NC(=O)S",
      "barrier": 132,
      "reaction_energy": -104,
      "error": 3
    },
    {
      "product": "C/C=N\\CC.NC(=O)S",
      "barrier": 133,
      "reaction_energy": -89,
      "error": 3
    },
    {
      "product": "CCN(CC)OC(=N)S",
      "barrier": 174,
      "reaction_energy": 50,
      "error": 3,
      "type": "[1,3] hydrogen shift"
    }
  ]
}

* * *

{
  "reactant": "CC[C@@](N)(F)[C@@](C)(O)F",
  "reactions_kj_mol": [
    {
      "product": "CCC(=N)C(C)(O)F.F",
      "barrier": 117,
      "reaction_energy": 68,
      "error": 3,
      "type": "loss of hydrogen fluoride"
    },
    {
      "product": "CCC(N)(F)C(C)=O.F",
      "barrier": 198,
      "reaction_energy": 55,
      "error": 3,
      "type": "loss of hydrogen fluoride"
    },
    {
      "product": "C=C(O)C(N)(F)CC.F",
      "barrier": 211,
      "reaction_energy": 94,
      "error": 3,
      "type": "loss of hydrogen fluoride"
    },
    {
      "product": "C=C(F)C(N)(F)CC.O",
      "barrier": 333,
      "reaction_energy": 114,
      "error": 3,
      "type": "loss of water"
    }
  ]
}

* * *

{
  "reactant": "C1=CC12CO2.CC(=O)C1=NN1",
  "reactions_kj_mol": [
    {
      "product": "CC(=O)C1=NN1[C@@H]1C[C@@]12CO2",
      "barrier": 45,
      "reaction_energy": -182,
      "error": 3,
      "type": "addition"
    },
    {
      "product": "C/C([O-])=C1/[NH2+]N1C1=CC12CO2",
      "barrier": 218,
      "reaction_energy": 49,
      "error": 3,
      "type": "addition"
    }
  ]
}

* * *

{
  "reactant": "N/C(F)=C(/C#[O+])[BH-]1CN=NC1O",
  "reactions_kj_mol": [
    {
      "product": "N[C@@H](F)C(=C=O)B1CN=N[C@H]1O",
      "barrier": 170,
      "reaction_energy": -53,
      "error": 4,
      "type": "[1,3] hydrogen shift"
    },
    {
      "product": "N/C(F)=C(\\B/C=N\\N=C/O)C=O",
      "barrier": 233,
      "reaction_energy": -54,
      "error": 4
    },
    {
      "product": "[C-]#[O+].[NH2+]=C(F)/C=[B-]1\\CN=NC1O",
      "barrier": 262,
      "reaction_energy": -27,
      "error": 4,
      "type": "loss of carbon monoxide"
    },
    {
      "product": "C=NN1C(=O)/C(=C(/N)F)BC1O",
      "barrier": 264,
      "reaction_energy": -89,
      "error": 9,
      "type": "[3,7] sigmatropic shift"
    },
    {
      "product": "N/C(F)=C1\\[BH-]2C=[NH+]N(C1=O)C2O",
      "barrier": 276,
      "reaction_energy": 7,
      "error": 4
    },
    {
      "product": "NC(F)C(B/C=N\\N=C/O)=C=O",
      "barrier": 297,
      "reaction_energy": -56,
      "error": 4
    },
    {
      "product": "N/C(F)=C(\\[BH2-]C/N=N\\C=O)C#[O+]",
      "barrier": 349,
      "reaction_energy": 90,
      "error": 4
    }
  ]
}

* * *

{
  "reactant": "NC=O.OC(F)F",
  "reactions_kj_mol": [
    {
      "product": "NC(O)OC(F)F",
      "barrier": 106,
      "reaction_energy": 15,
      "error": 2,
      "type": "addition"
    },
    {
      "product": "N.O=COC(F)F",
      "barrier": 137,
      "reaction_energy": 31,
      "error": 2
    },
    {
      "product": "F.N=C=O.O=CF.[H][H]",
      "barrier": 291,
      "reaction_energy": 131,
      "error": 2
    }
  ]
}

* * *

{
  "reactant": "C=C(S)C(CC)COC",
  "reactions_kj_mol": [
    {
      "product": "CCC(COC)C(C)=S",
      "barrier": 233,
      "reaction_energy": -19,
      "error": 3,
      "type": "[1,3] hydrogen shift"
    },
    {
      "product": "C=C.COC/C=C(\\C)S",
      "barrier": 248,
      "reaction_energy": 111,
      "error": 3,
      "type": "loss of ethylene"
    },
    {
      "product": "C=C=S.CCCCOC",
      "barrier": 319,
      "reaction_energy": 104,
      "error": 3
    },
    {
      "product": "C#CC(CC)COC.S",
      "barrier": 359,
      "reaction_energy": 140,
      "error": 3,
      "type": "loss of hydrogen sulfide"
    },
    {
      "product": "C=C=C(CC)COC.S",
      "barrier": 359,
      "reaction_energy": 135,
      "error": 3,
      "type": "loss of hydrogen sulfide"
    },
    {
      "product": "C=C(S)C(C)CC.C=O",
      "barrier": 374,
      "reaction_energy": 34,
      "error": 9,
      "type": "loss of formaldehyde"
    },
    {
      "product": "C=C(S)C(CCC)OC",
      "barrier": 529,
      "reaction_energy": -14,
      "error": 3
    }
  ]
}

* * *

{
  "reactant": "C=C(C#N)P(F)N(C)S",
  "reactions_kj_mol": [
    {
      "product": "C/[N+]([S-])=P\\F.C=CC#N",
      "barrier": 171,
      "reaction_energy": 119,
      "error": 3
    },
    {
      "product": "C[N+]1(S)C[C-](C#N)P1F",
      "barrier": 210,
      "reaction_energy": 151,
      "error": 3,
      "type": "ring closure (ring of 4)"
    },
    {
      "product": "C=C1C(=N)SN(C)P1F",
      "barrier": 224,
      "reaction_energy": -15,
      "error": 3
    },
    {
      "product": "CN(S)/P=C(/C#N)CF",
      "barrier": 313,
      "reaction_energy": 135,
      "error": 3,
      "type": "[1,3] shift of a group"
    },
    {
      "product": "N=C=C1CCN(S)P1F",
      "barrier": 400,
      "reaction_energy": 6,
      "error": 3
    }
  ]
}